Easiest reactions found, calculated (gas phase, electronic energies; products apart; from a machine-learned potential, ±0.02 eV)

Reactions of CCOC(C=N)CO

| product | reaction energy (eV) | barrier (eV) |
|---|---|---|
| C=O.CCO/C=C/N | 1.08 | 1.58 |
| CC=O.N/C=C/CO | 0.32 | 2.23 |
| CCO[C@@H]1CO[C@@H]1N | 0.31 | 2.30 |
| CCO/C(=C/N)CO | 0.16 | 2.72 |
| C=C.N=CC(O)CO | 0.69 | 3.11 |
| CCO.N=C/C=C/O | 0.44 | 3.27 |
| C=O.CCOCC=N | 0.99 | 4.19 |